CC(=O)O/C=C/O with 10 partners: lowest computed barriers found (electronic energies, gas phase; reactants and products apart; machine-learned potential, ±0.03 eV)

barrier and reaction energy in eV
boron trifluoride → CC(=O)F.O/C=C/OB(F)F   1.07   0.42
methylborane → C[BH-]1[O+]=C(C)OC1CO   -0.15   -2.23
hydrogen chloride → CC(=O)OC(Cl)CO   1.39   -0.88
hydroxylamine → CC(O)(NO)O/C=C/O   1.68   -0.11
ammonia → CC(=O)OCC=O.N   0.95   -0.44
1,3-butadiene → C=C[C@@H](C)[C@H](C=O)OC(C)=O   1.24   -1.44
formonitrile oxide → CC(=O)O[C@@H]1C=NO[C@H]1O   0.56   -2.25
hydrogen fluoride → CC(O)(F)O/C=C/O   1.57   0.03
ozone → CC(=O)O[C@@H]1OOO[C@H]1O   0.07   -2.86
methanethiol → CSC(C)=O.O/C=C/O   1.76   0.15